Isomers, calculated energies in kcal/mol (gas phase, electronic energies; best shapes found)

isomer,energy
CC1(S)CCCS1,0.0
SC1CCCSC1,1.1 ± 0.5
CC(=S)CCCS,14.1 ± 0.5
C/C(S)=C/CCS,16.5 ± 0.5
C=C(S)CCCS,19.5 ± 0.5

isomer,energy
[C-]#[N+]C=C=C=NC(=O)F,0.0
C#[N+][C-]=C=C=NC(=O)F,35.8 ± 2.1
O=C(F)N=C=C1C2=NC12,47.5 ± 0.6

isomer,energy
C/C(=N\C(=N)S)C(F)(Cl)Cl,0.0
C/C(=N\C=[NH+]/[S-])C(F)(Cl)Cl,18.3 ± 0.7
C/C(=N\C1NS1)C(F)(Cl)Cl,22.7 ± 0.7
C=C(/N=C\[NH2+][S-])C(F)(Cl)Cl,38.0 ± 0.7

isomer,energy
C/[NH+]=P(\C)=C\[O-],0.0
C/[NH+]=P(/C)=C/[O-],0.6 ± 0.4
CPNCC=O,1.9 ± 0.4
CP1NCC1O,8.0 ± 0.4

isomer,energy
O=COC(=O)SC(=O)F,0.0
O=C1OC(SC(=O)F)O1,5.6 ± 0.6
O=C1OC(OC(F)=S)O1,16.9 ± 0.6

isomer,energy
F[C@@]1(Cl)S[C@H]1S,0.0
FC(Cl)=C(S)S,0.3 ± 0.4
FC(S)(Cl)C=S,0.4 ± 0.4

isomer,energy
OC(=S)/C(=C\CF)CCl,0.0
OC(=S)/C(=C\Cl)CCF,0.7 ± 0.6
O=C1SC1(CCl)CCF,4.3 ± 0.6
O=C(S)[C@@]1(CCl)C[C@H]1F,6.0 ± 0.6
OC(=S)[C@@]1(CCl)C[C@H]1F,7.3 ± 0.6

isomer,energy
CO[C@@H](C)C(=N)[C@@H](C)PC,0.0
CCP(C)C(=N)C(C)OC,3.0 ± 0.7
CO[C@@H](C)[C@]1(N)[C@@H](C)P1C,5.9 ± 0.7

isomer,energy
CC(=S)N(N)C(=S)NP(C)F,0.0
C=C1SSC(NP(C)F)N1N,13.3 ± 0.8
C=C(S)N(N)C(=S)NP(C)F,14.6 ± 0.8

isomer,energy
CONCN(C)C(C)=O,0.0
CC(=O)ONCN(C)C,0.1 ± 0.6
C=C(O)ONCN(C)C,25.2 ± 0.6